Isomers by computed energy, kJ/mol (gas phase, no zero-point energy; best shapes found)

C[C@@H]1CO[C@@](C)(N)[C@H]1N  0
CC(=O)[C@@H](N)[C@H](C)CN  17 ± 3
C[C@@H]1CO[C@@H](C)C1(N)N  19 ± 3
C=C(C)[C@H](N)[C@](C)(N)O  38 ± 3
C=C(N)[C@@H](N)[C@H](C)CO  56 ± 3
CCCOC(C)(N)C=N  70 ± 3

CC/C=C(\Cl)C(C)=N  0
CC[C@@H]1C[C@]1(Cl)C=N  57 ± 2
C[C@@H]1[C@H](C)[C@]1(Cl)C=N  62 ± 2
CCC(C)C(Cl)=C=N  69 ± 2
CC[C@@H](C)[C@@]1(Cl)C=N1  115 ± 2
CC[C@@H](C)[C@]1(Cl)C=N1  118 ± 2

C[SiH2]C/N=C/C(N)=S  0
C[SiH2]C/N=C/C(=N)S  58 ± 2
C[SiH2]/C=N/C=C(/N)S  72 ± 2
C[SiH2]/C=N/CC(=N)S  74 ± 2
C[SiH2][C@@H]1N=C[C@]1(N)S  128 ± 2
C[SiH2]/C=N/C=C(/[NH3+])[S-]  177 ± 2
C/[SiH]=C/N/C=C(/N)S  181 ± 2
C[SiH2]/C=N/C=C(/[NH-])[SH2+]  298 ± 2

N#CC(CO)OP(=O)(O)O  0
N#CC1COP(O)(O)(O)O1  30 ± 3
N#CC1(CO)OP1(O)(O)O  170 ± 3

CC(=O)O/N=C(/Cl)C#N  0
CC(=O)/N=C1\ON=C1Cl  90 ± 3
CC(=O)N=C=C(Cl)N=O  151 ± 3
CC1=N[C]C(Cl)(N=O)O1  338 ± 3

C=C([PH](O)=NC)C(C)(C)O  0
C/C(=P/N(C)O)C(C)(C)O  198 ± 3
C=C(PN(C)O)C(C)(C)O  202 ± 3

CC/C(C)=C\NC(F)=S  0
CC[C@@]1(C)S[C@@]2(F)N[C@@H]12  128 ± 3
CC[C@@](C)(S)[C@@H]1N=C1F  169 ± 3

C/C=C(F)/C(CC)=N\N  0
CC/C(F)=C(/CC)N=N  12 ± 3
C/C=C(\F)C1(NN)CC1  84 ± 3

C=C(C)C(CO)OP(=O)(O)O  0
C=C(C)C(O)COP(=O)(O)O  2 ± 3
C=C(C)C1COP(O)(O)(O)O1  37 ± 3
CC1(C)OC1COP(=O)(O)O  49 ± 3
C=C1CO[PH](O)(O)OCC1O  217 ± 3

O=C1C=NSC1(O)[N+]1(O)[BH2-]S1  0
O=C(/C=N/S)C(=O)[N+]1(O)[BH2-]S1  52 ± 9
O=C(CN=S)C(=O)[N+]1(O)[BH2-]S1  131 ± 9
O=C1C(O)(CN=S)O[N+]12[BH2-]S2  139 ± 9
O=C(C[NH+]=S)C(=O)[N+]1([O-])[BH2-]S1  217 ± 9